Isomers, calculated energies in kcal/mol (gas phase, no zero-point energy; best shapes found; ±0.5 kcal/mol)

CC/C(N)=C/N=N  0.0
CC/C(N)=C\N=N  1.7
CCC1(N)C=NN1  14.0
[C-]#[N+]NC(N)CC  18.9
CC[C@@]12NN[C@@H]1N2  36.0
CCC1([NH3+])C=N[N-]1  66.5